Calculated reactions (gas phase, electronic energies; closed-shell steps only)

# NC12CC=C=CC1=N2

| product | barrier (kcal/mol) |
|---|---|
| N=C1C=C=CCC1=N | 10.5 ± 2.2 |
| N#CC=C=CC[C]N | 24.6 ± 0.8 |
| C#C[C@H]1C[C@]1(N)C#N | 25.7 ± 0.6 |


# BC[C@]1(C)CC[C@@H](F)C1=O

| product | barrier (kcal/mol) |
|---|---|
| BCC1(C)CC=CC1=O.F | 60.4 ± 0.7 |
| BCC(=C)CCC(F)C=O | 75.9 ± 0.7 |
| BCC1(C)CCC(F)=C1O | 83.6 ± 0.7 |
| BCC(C)(C=O)C/C=C/F | 89.1 ± 0.7 |
| BCC(C)(C=C)/C(O)=C\F | 94.6 ± 2.1 |


# C=C/C=C(\N)C(=O)Cl

| product | barrier (kcal/mol) |
|---|---|
| C/C=C\C(=N)C(=O)Cl | 33.1 ± 0.6 |